Calculated start, saddle point and product (gas phase, no zero-point energy; from a machine-learned potential, ±0.6 kcal/mol)

CN1OC[C@@H]2O[C@@]1(N)O2 → CN(OCC=O)C(N)=O

Start (Å)
C 0.070 -0.761 -1.685
N -0.495 -0.875 -0.343
O -1.635 -0.006 -0.283
C -1.337 1.326 0.153
C -0.214 1.243 1.167
O -0.317 -0.018 1.819
C 0.434 -0.497 0.699
N 1.365 -1.485 0.947
O 0.966 0.838 0.465
H 0.919 -1.437 -1.771
H 0.403 0.254 -1.910
H -0.695 -1.069 -2.389
H -2.262 1.686 0.596
H -1.039 1.974 -0.675
H -0.084 2.095 1.827
H 2.279 -1.135 1.173
H 1.354 -2.257 0.305

Saddle point (Å), 10 kcal/mol above the start
C 0.059 -0.881 -1.675
N -0.514 -0.849 -0.339
O -1.635 -0.002 -0.290
C -1.347 1.347 0.148
C -0.098 1.345 1.011
O -0.181 0.022 1.765
C 0.327 -0.636 0.720
N 1.325 -1.500 0.948
O 1.010 1.143 0.290
H 0.781 -1.692 -1.740
H 0.546 0.071 -1.893
H -0.746 -1.085 -2.371
H -2.244 1.641 0.691
H -1.180 2.000 -0.708
H -0.087 2.132 1.771
H 2.011 -1.153 1.596
H 1.682 -2.028 0.172

Product (Å), -26 kcal/mol from the start
C -0.649 -1.369 -1.384
N -0.480 -0.645 -0.150
O -1.268 0.489 -0.056
C -0.511 1.688 -0.223
C -0.155 2.350 1.093
O 0.520 -0.120 1.812
C 0.440 -0.844 0.837
N 1.245 -1.958 0.667
O 0.700 3.198 1.151
H -0.344 -2.401 -1.237
H -0.084 -0.926 -2.208
H -1.705 -1.362 -1.635
H -1.155 2.375 -0.776
H 0.394 1.507 -0.802
H -0.763 2.051 1.958
H 2.011 -1.948 1.318
H 1.512 -2.209 -0.269

Changing bonds at start, saddle and product (Å; atoms numbered as listed): C5–O6 1.42, 1.52, 2.66; C7–O9 1.46, 1.95, 4.06